Calculated reaction energies (gas phase, no zero-point energy; relative to the pair in contact; products in contact; ±1.9 kJ/mol)

reaction, reaction energy (kJ/mol)
C=[N+]([O-])[O-].CBr>>CC[N+](=O)[O-].[Br-]  -200
C=[N+]([O-])[O-].CBr>>C=[N+]([O-])OC.[Br-]  -59
C=[N+]([O-])[O-].CBr>>C[N+](=O)[O-].[CH2-]Br  119
O.[C-]#CS(C)=O>>CS([O-])=C=CO  -48